Loss of ethane: 9 computed examples (gas phase, electronic energies; products apart; closed-shell steps only; ±2 kJ/mol)

barrier, reaction energy in kJ/mol
- CCC1(CF)C=CCO1 → CC.FCc1ccco1: 310, 19
- CCC(O)(CC)SCF → CC.CCC(=O)SCF: 360, 18
- C/C=C(CC)\C(=C/C)CO → C=CC(=C=CC)CO.CC: 375, 144
- CCC(P)SC(C)=O → CC.CC(=O)SC=P: 381, 87
- CC[Si](C)(C)CC → C=[Si](C)CC.CC: 382, 212
- CC[Si](C)(C)CC → CC.CC=[Si](C)C: 402, 209
- CCC(O)C(=N)F → CC.N=C(F)C=O: 407, 91
- C=C(SC)[C@@H](C)[C@](C)(N)CC → C=C(SC)C(C)C(C)=N.CC: 423, 60
- C=C[SiH2]C(CC)N[SiH3] → C=C[SiH2]/C=N/[SiH3].CC: 425, 100